Partners for C=CC#N: lowest computed barriers found (gas phase, electronic energies; relative to the pair in contact; products in contact; closed-shell steps only; ±2 kJ/mol)

| partner | products | barrier (kJ/mol) | reaction energy (kJ/mol) |
|---|---|---|---|
| acetylium | CC1=[O+]CC=C=N1 | 176 | 169 |
| azide ion | N#CC1CN=N[N-]1 | 78 | -1 |
| nitrite | C#C.O=NO.[C-]#N | 272 | 212 |
| hydroperoxide ion | OO.[CH-]=CC#N | 21 | 8 |
| dihydrogen phosphate | CC(C#N)OP(=O)([O-])O | 158 | -22 |
| bromide | C=C=C=N.[Br-] | 280 | 166 |